Computed reactions, easiest found (gas phase, no zero-point energy; reactants and products apart; closed-shell steps only; machine-learned potential)

# CCCN(CC)CCF
  C=C.CCCNCCF   barrier 280 ± 3 kJ/mol   ΔE +80 ± 3 kJ/mol

---

# C#CC#CCBr.C#CNOCO
  OCON=C=C/C=C/C#CCBr   barrier 96 ± 4 kJ/mol   ΔE -248 ± 4 kJ/mol
  C#CC(=C=CBr)/C=C/NOCO   barrier 132 ± 4 kJ/mol   ΔE -184 ± 4 kJ/mol
  C#CNOCO/C(C#C)=C/CBr   barrier 223 ± 4 kJ/mol   ΔE -113 ± 4 kJ/mol

---

# C=C1NC12CO2
  C=C1N=C1CO   barrier 193 ± 2 kJ/mol   ΔE -63 ± 2 kJ/mol
  C=[C-]/[NH+]=C1\CO1   barrier 198 ± 2 kJ/mol   ΔE +141 ± 2 kJ/mol
  C=C1CC(=O)N1   barrier 212 ± 9 kJ/mol   ΔE -279 ± 2 kJ/mol
  C=C1OCC1=N   barrier 253 ± 2 kJ/mol   ΔE -160 ± 2 kJ/mol
  C=C/N=C1\CO1   barrier 294 ± 2 kJ/mol   ΔE -108 ± 2 kJ/mol
  C=[O+][C-]1NC1=C   barrier 301 ± 2 kJ/mol   ΔE +189 ± 2 kJ/mol